Lowest calculated barriers found (gas phase, no zero-point energy; reactants and products apart; closed-shell steps only; machine-learned potential)

Start: CC(C)=C(CN)SO

| product | reaction energy (kJ/mol) | barrier (kJ/mol) |
|---|---|---|
| C=C(C)[C-](C[NH3+])SO | 175 ± 2 | 191 ± 2 |
| CC(C)C(CN)=S=O | -8 ± 2 | 201 ± 2 |
| C=C(C)C(=S)CN.O | 13 ± 2 | 240 ± 2 |
| CC1(C)SC1(O)CN | -67 ± 2 | 277 ± 9 |

Start: C=C([SiH3])C=S.CC1=CNSC1

| product | reaction energy (kJ/mol) | barrier (kJ/mol) |
|---|---|---|
| C[C@]12CSN[C@H]1SC=C([SiH3])C2 | -180 ± 3 | 55 ± 3 |
| C[C@@]([SiH3])(C=S)[C@@]1(C)C=NSC1 | -115 ± 3 | 88 ± 3 |
| CC1=CSN[C@H]1C[C@H]([SiH3])C=S | -93 ± 3 | 121 ± 3 |

Start: C/C=C(\O)NC.O=C1OC2=CON12

| product | reaction energy (kJ/mol) | barrier (kJ/mol) |
|---|---|---|
| C/N=C(\O)C(C)/C(O)=N/OC=C=O | -341 ± 4 | 5 ± 4 |

Start: CCN(C#N)CC(C)C

| product | reaction energy (kJ/mol) | barrier (kJ/mol) |
|---|---|---|
| C=C.CC(C)CN=C=N | 110 ± 3 | 237 ± 3 |
| C=C.CC(C)CNC#N | 94 ± 3 | 324 ± 3 |
| CCC1=NN1CC(C)C | 200 ± 3 | 347 ± 9 |
| CCN1CC(C)CC1=N | -61 ± 3 | 387 ± 3 |
| CCN1C(=N)C1C(C)C | 109 ± 3 | 443 ± 3 |
| CC(C)CN1C(=N)C1C | 112 ± 3 | 451 ± 3 |